Computed reactions and barriers (gas phase, no zero-point energy; products apart; closed-shell steps only; ±0.7 kcal/mol)

reactant: F[CH:2]([CH2:1]Cc1ccccc1)[F:3]
product: F/[CH:2]=[CH:1]/Cc1ccccc1.[FH:3]
bonds: broken C1–H4, C2–F3; formed F3–H4
barrier: 69.6 kcal/mol
reaction energy: 23.2 kcal/mol

reactant: O=[N+]([NH:1]CCC(F)(F)F)[O-:2]
product: [O-]/[N+](=[N:1]\CCC(F)(F)F)[OH:2]
bonds: broken N1–H3; formed O2–H3
barrier: 40.1 kcal/mol
reaction energy: 7.6 kcal/mol

reactant: O=[N+:3]([NH:2][CH2:1]CC(F)(F)F)[O-:4]
product: FC(F)(F)C[CH:1]=[NH:2].O=[N:3][OH:4]
bonds: broken C1–H5, N2–N3; formed O4–H5
barrier: 53.2 kcal/mol
reaction energy: 2.8 kcal/mol

reactant: O=[N+]([NH:3][CH2:1][CH2:2]C(F)(F)F)[O-:4]
product: FC(F)(F)[CH:2]=[CH2:1].[O-][N+](=[NH:3])[OH:4]
bonds: broken C1–N3, C2–H5; formed O4–H5
barrier: 59.9 kcal/mol
reaction energy: 32.6 kcal/mol

reactant: O=[N+]([NH:2][CH2:1]CC(F)(F)F)[O-:3]
product: [O-][N+](=[NH:2])[O:3][CH2:1]CC(F)(F)F
bonds: broken C1–N2; formed C1–O3
barrier: 73.3 kcal/mol
reaction energy: 15.2 kcal/mol

reactant: O=[N+]([O-])NC[CH2:1][C:2](F)(F)[F:3]
product: O=[N+]([O-])NC[CH:1]=[C:2](F)F.[FH:3]
bonds: broken C1–H4, C2–F3; formed F3–H4
barrier: 75.5 kcal/mol
reaction energy: 32.8 kcal/mol